Loss of acetone, calculated (gas phase, electronic energies; products apart; closed-shell steps only; ±0.6 kcal/mol)

barrier, reaction energy in kcal/mol
C=C(NOC)SC(C)(C)O | C=C(S)NOC.CC(C)=O | 46 | 11
C=CC(O)(C=C)C(C)(C)O | C=C/C(O)=C/C.CC(C)=O | 41 | 4
C=CCOC(C)(C)N | C=CCN.CC(C)=O | 68 | 6
C=C(O)C(Cl)OC(C)C | C/C(O)=C/Cl.CC(C)=O | 57 | 0
C=C(NOC)SC(C)(C)O | CC(C)=O.CONC(C)=S | 24 | -3
C=CC(O)(C=C)C(C)(C)O | C=CC(O)C=C.CC(C)=O | 87 | 14